[1,4] hydrogen shift, calculated barrier (gas phase, no zero-point energy; closed-shell steps only)

barrier in kcal/mol
- O=NCCc1ccncc1 → [O-]/N=C/CC1=CC=[N+]=CC1: 75.9 ± 2.1
- COC(=O)COP(=O)([O-])O → CO/C([O-])=C/OP(=O)(O)O: 21.9 ± 0.7
- CBC=O → C=[BH-]C=[OH+]: 38.6 ± 0.3
- CN(C)C(C[N+](=O)[O-])N=O → C[N+](C)=C(CN([O-])O)N=O: 43.4 ± 0.9
- CBC(C)=O → C=[BH-]C(C)=[OH+]: 38.4 ± 0.4
- C=C(/C=C/C(C)C)SCC → C/C=[S+]/[C-](C)/C=C/C(C)C: 72.1 ± 2.1